Loss of ammonia, calculated reaction energy (electronic energies, gas phase; products apart; closed-shell steps only; machine-learned potential, ±0.6 kcal/mol)

reaction energy in kcal/mol
- C[C@@]1(N)CCC[C@@H](NN)O1 → CC1=CCCC(NN)O1.N: 16.4
- C/C=C\CC(N)(O)CO → C/C=C\CC(=O)CO.N: 9.6
- CC(C=C=O)CCN → C=CC(C)C=C=O.N: 15.0
- C/C=C(N)/C(C)=N\N → CC=C=C(C)N=N.N: 36.9
- CCOC(N)(N)C1=CC1 → CCOC(=N)C1=CC1.N: 3.3
- C[C@@H](N)C[C@](C)(Br)C(=O)CN → C=CCC(C)(Br)C(=O)CN.N: 19.9
- N[C@@]1(O)CCO[C@]12CO2 → N.O=C1CCOC12CO2: 12.1
- C=C(C)C(C)(N)/C(Cl)=C/C → C=C/C(Cl)=C(/C)C(=C)C.N: 14.2
- C[C@@H]1C[C@](N)(F)O[C@H]1C → C[C@@H]1C=C(F)O[C@H]1C.N: 30.1
- C[C@@H]1C[C@](C)(N)C=C1O → CC1=CC(=O)C(C)C1.N: -2.2
- CCOP(F)CCNN → CCOP(F)CC=N.N: -12.7
- CCCC(C)(N)Cl → CC/C=C(\C)Cl.N: 21.8